Computed barriers and reaction energies (gas phase, no zero-point energy; closed-shell steps only; machine-learned potential, ±3 kJ/mol)

reactant: ClCc1cccc([SH:2])[cH:1]1
product: ClCC1=CC=CC(=[S:2])[CH2:1]1
bonds: broken S2–H3; formed C1–H3
barrier: 269 kJ/mol
reaction energy: 93 kJ/mol

reactant: ClCc1cc[cH:1]c([SH:2])c1
product: ClCC1=CC(=[S:2])[CH2:1]C=C1
bonds: broken S2–H3; formed C1–H3
barrier: 273 kJ/mol
reaction energy: 95 kJ/mol

reactant: Sc1cc([CH2:2][Cl:3])cc[cH:1]1
product: SC1=CC(=[CH2:2])C=C[CH:1]1[Cl:3]
bonds: broken C2–Cl3; formed C1–Cl3
barrier: 299 kJ/mol
reaction energy: 99 kJ/mol

reactant: Sc1cc([CH2:2]Cl)cc[cH:1]1
product: SC1=C/C(=[CH:2]/Cl)C=C[CH2:1]1
bonds: broken C2–H3; formed C1–H3
barrier: 401 kJ/mol
reaction energy: 101 kJ/mol

reactant: Sc1cc([CH2:2]Cl)cc[cH:1]1
product: SC1=C/C(=[CH:2]\Cl)C=C[CH2:1]1
bonds: broken C2–H3; formed C1–H3
barrier: 402 kJ/mol
reaction energy: 99 kJ/mol

reactant: Sc1[cH:1]ccc(CCl)[cH:2]1
product: SC1=[C:2]=C(CCl)C=C[CH2:1]1
bonds: broken C2–H3; formed C1–H3
barrier: 449 kJ/mol
reaction energy: 297 kJ/mol